Computed reactions, easiest found (electronic energies, gas phase; reactants and products apart; closed-shell steps only; from a machine-learned potential)

product, barrier, reaction energy (kJ/mol)

Reactions of CCO.COCOCCC(C)=O
CCOC(C)=O.CCOCOC	286 ± 2	-59 ± 2

Reactions of CCO.COCOCN
CCOC.NCOCO	317 ± 3	-4 ± 3

Reactions of C#CCOCOC.CCO
CCO/C=C/COCOC	222 ± 2	-137 ± 2  (addition)
C=C(CCO)COCOC	330 ± 2	-151 ± 2  (addition)
C#CCOCO.CCCO	443 ± 2	-42 ± 2

Reactions of C=[O+][O-].COCOCC1CC1
C=O.COCOCC1CCO1	103 ± 2	-362 ± 2
COC(COO)OCC1CC1	148 ± 9	-223 ± 2  (addition)